Calculated reaction path (gas phase, electronic energies; machine-learned potential, ±0.6 kcal/mol)

C=C/C(F)=C(\F)C(C)C → CC(C)C1(F)CC=C1F (ring closure (ring of 4))

19
reactant, positions in Å
C -1.593 2.232 -1.855
C -2.056 1.547 -0.802
C -1.334 0.593 0.022
F -2.085 0.107 1.041
C -0.083 0.131 -0.069
F 0.680 0.603 -1.079
C 0.604 -0.860 0.803
C 1.003 -2.096 -0.006
C 1.825 -0.229 1.471
H -0.580 2.138 -2.210
H -2.251 2.912 -2.373
H -3.082 1.685 -0.487
H -0.114 -1.150 1.569
H 1.503 -2.817 0.640
H 1.689 -1.822 -0.805
H 0.132 -2.575 -0.449
H 1.546 0.635 2.073
H 2.546 0.094 0.722
H 2.314 -0.956 2.119

19
transition state, 47.2 kcal/mol above the reactant
C -1.144 2.100 -0.695
C -2.254 1.209 -0.718
C -1.736 0.046 -0.237
F -2.374 -0.928 0.443
C -0.321 0.052 -0.367
F 0.205 0.010 -1.631
C 0.608 -0.581 0.619
C 0.911 -2.031 0.230
C 1.897 0.230 0.743
H -0.676 2.319 0.251
H -0.947 2.804 -1.497
H -3.239 1.397 -1.122
H 0.088 -0.575 1.579
H 1.552 -2.490 0.982
H 1.428 -2.065 -0.728
H -0.003 -2.618 0.151
H 1.695 1.248 1.073
H 2.409 0.277 -0.216
H 2.566 -0.238 1.465

19
product, 3.0 kcal/mol relative to the reactant
C -0.920 1.608 -0.443
C -2.298 0.960 -0.383
C -1.782 -0.257 -0.539
F -2.310 -1.471 -0.605
C -0.341 0.164 -0.565
F 0.272 -0.061 -1.791
C 0.579 -0.311 0.542
C 0.801 -1.818 0.460
C 1.903 0.442 0.500
H -0.612 2.145 0.453
H -0.724 2.204 -1.331
H -3.290 1.351 -0.235
H 0.063 -0.079 1.479
H 1.430 -2.149 1.285
H 1.302 -2.075 -0.473
H -0.139 -2.366 0.504
H 1.757 1.520 0.559
H 2.435 0.221 -0.425
H 2.535 0.140 1.335

Changing bonds at start, saddle and product (Å; atoms numbered as listed): C1-C5 3.14, 2.23, 1.56